Computed reactions, easiest found (gas phase, electronic energies; reactants and products apart; machine-learned potential, ±0.6 kcal/mol)

B.FCc1ccncc1
- BC1C=NCC=C1CF: energy change -3 kcal/mol   barrier 28 kcal/mol  (addition)
- BF.Cc1ccncc1: energy change -58 kcal/mol   barrier 34 kcal/mol
- FC[C@]12[BH2-][C@H]1C=[NH+]C=C2: energy change -9 kcal/mol   barrier 56 kcal/mol

CC(=O)OC(=O)CS.Cl
- CC(=O)OC(O)(Cl)CS: energy change -6 kcal/mol   barrier 27 kcal/mol  (addition)

Br.OCCCF
- F.OCCCBr: energy change -8 kcal/mol   barrier 41 kcal/mol
- FCCCBr.O: energy change -9 kcal/mol   barrier 46 kcal/mol
- Br.C=O.CCF: energy change 18 kcal/mol   barrier 55 kcal/mol  (loss of formaldehyde)